Computed reactions and their energies (electronic energies, gas phase; reactants and products apart; closed-shell steps only; ±3 kJ/mol)

CC(C)=[N:2]/N=C\[CH3:1] → CC(C)=[NH+:2][N-]C=[CH2:1] ([1,4] hydrogen shift): broken C1–H3; formed N2–H3; energy change 101 kJ/mol

C/C=[N:1]\N=C(C)[CH3:2] → C/C=[NH+:1]\[N-]C(C)=[CH2:2] ([1,4] hydrogen shift): broken C2–H3; formed N1–H3; energy change 100 kJ/mol

C/[CH:1]=N\N=[C:2](C)C → C[CH:1]1N=N[C:2]1(C)C (ring closure (ring of 4)): formed C1–C2; energy change 51 kJ/mol

N[C@]1(CCO)CC[O:1][C@@H:2]1[OH:3] → NC(CCO)(CC[OH:1])[CH:2]=[O:3] (rearrangement): broken O1–C2, O3–H4; formed O1–H4; energy change 34 kJ/mol

N[C@]1([CH2:1][CH2:2][OH:3])CCO[C@@H]1O → N[C@]1([CH:1]=[CH2:2])CCO[C@@H]1O.[OH2:3] (loss of water): broken C1–H4, C2–O3; formed O3–H4; energy change 57 kJ/mol

N[C@@]1(CCO)[C@@H](O)[O:3][CH2:2][CH2:1]1 → NC(CCO)(C(O)[OH:3])[CH:1]=[CH2:2] (rearrangement): broken C1–H4, C2–O3; formed O3–H4; energy change 43 kJ/mol

C[C@@H]([C@@](C)(F)O[N:2]=[CH2:1])[SH:3] → C[C@H]1[C@@](C)(F)O[NH:2][CH2:1][S:3]1 (rearrangement): broken S3–H4; formed C1–S3, N2–H4; energy change -33 kJ/mol

C[C@@H](S)[C@](C)(F)[O:3][N:2]=[CH2:1] → C[C@@H](S)[C@](C)(F)[OH:3].[CH:1]#[N:2] (loss of hydrogen cyanide): broken C1–H4, N2–O3; formed O3–H4; energy change -117 kJ/mol

C=NO[C@:1]([C@H](C)S)([CH3:2])[F:3] → C=NO[C:1](C(C)S)=[CH2:2].[FH:3] (loss of hydrogen fluoride): broken C1–F3, C2–H4; formed F3–H4; energy change 92 kJ/mol

C=NO[C@:1](C)([F:2])[C@H:3](C)S → C=NO/[C:1](C)=[C:3](\C)S.[FH:2] (loss of hydrogen fluoride): broken C1–F2, C3–H4; formed F2–H4; energy change 83 kJ/mol

C[C@H](S)[C@@:3](F)([O:2]N=[CH2:1])[CH3:4] → CC(S)[C:3](F)=[CH2:4].N([CH3:1])=[O:2] (fragmentation): broken O2–C3, C4–H5; formed C1–H5; energy change 164 kJ/mol

CSC(F)(F)[C:1](CO)([CH3:2])[SH:3] → CSC(F)(F)[C:1](CO)=[CH2:2].[SH2:3] (loss of hydrogen sulfide): broken C1–S3, C2–H4; formed S3–H4; energy change 102 kJ/mol

CSC(F)(F)[C:1](C)([SH:2])[CH2:3]O → CSC(F)(F)[C:1](C)=[S:2].O[CH3:3] (loss of methanol): broken C1–C3, S2–H4; formed C3–H4; energy change 115 kJ/mol

CC(S)(CO)[C:3](F)([S:2][CH3:1])[F:4] → CC(S)(CO)[C:3](F)=[S:2].[CH3:1][F:4] (loss of fluoromethane): broken C1–S2, C3–F4; formed C1–F4; energy change 99 kJ/mol

CSC(F)(F)[C:1](C)(S)[CH2:2][OH:3] → CSC(F)(F)[CH:1](C)S.[CH2:2]=[O:3] (loss of formaldehyde): broken C1–C2, O3–H4; formed C1–H4; energy change 86 kJ/mol

CSC(F)(F)[C:1](CO)([CH3:2])[SH:3] → CSC(F)(F)[CH:1](CO)[CH2:2][SH:3] (rearrangement): broken C1–S3, C2–H4; formed C1–H4, C2–S3; energy change 15 kJ/mol

CSC(F)(F)[C:1](S)([CH3:2])[CH2:3][OH:4] → CSC(F)(F)[C:1](S)([CH2:3][CH3:2])[OH:4] (rearrangement): broken C1–C2, C3–O4; formed C1–O4, C2–C3; energy change -3 kJ/mol

C[C@H]1NC[C@:1]2([OH:2])[C@H]1[NH:3]2 → C[C@H]1NC[C:1](=[O:2])[C@H]1[NH2:3] (rearrangement): broken C1–N3, O2–H4; formed N3–H4; energy change -76 kJ/mol

C[C@H]1NC[C@@:1]2([OH:2])N[C@@H:3]12 → CC1NC[C:1](=[O:2])N[CH2:3]1 (rearrangement): broken C1–C3, O2–H4; formed C3–H4; energy change -139 kJ/mol

O[C@@]12C[NH:3][C@H:2]([CH3:1])[C@@H]1N2 → O[C@]1(C[NH2:3])N[C@H]1[CH:2]=[CH2:1] (rearrangement): broken C1–H4, C2–N3; formed N3–H4; energy change 60 kJ/mol

C[C@H]1NC[C@@:1]2(O)[NH:2][C@@H:3]12 → C[C@H]1NC[C@H:1](O)[N:2]=[CH:3]1 (rearrangement): broken C1–C3, N2–H4; formed C1–H4; energy change -48 kJ/mol

C[C@H]1NC[C@:1]2([OH:2])[C@H]1[NH:3]2 → C[C@H]1NC[C:1]2=[N:3][C@@H]12.[OH2:2] (loss of water): broken C1–O2, N3–H4; formed O2–H4; energy change 187 kJ/mol

C[C@H]1N[CH2:1][C@@:2]2([OH:3])N[C@@H]12 → C[C@@H](N[CH3:1])[C@@H]1N[C:2]1=[O:3] (rearrangement): broken C1–C2, O3–H4; formed C1–H4; energy change 57 kJ/mol

C/[N:1]=[C:2]1/[C@H]2C[C@H]21.O[C:4]1=C([NH2:3])CC1 → C[NH:1][C@@:2]1([C@@:4]2(O)CCC2=[NH:3])[C@H]2C[C@H]21 (addition): broken N3–H5; formed N1–H5, C2–C4; energy change -129 kJ/mol

C1[C@H]2[C@@H]1/[C:2]2=N\[CH3:1].N[C:3]1=[C:4](O)CC1 → N[C@@:3]1([C@@:2]2(N=[CH2:1])[C@H]3C[C@H]32)CC[C@H:4]1O (addition): broken C1–H5; formed C2–C3, H5–C4; energy change -95 kJ/mol

C=C(N)[C:1]1(C)[N:2]=[C:3]1[C:4][OH:5] → C=C(N)[CH:1](C)[C:3]#[N:2].[C-:4]#[O+:5] (loss of carbon monoxide): broken C1–N2, C3–C4, O5–H6; formed C1–H6; energy change -355 kJ/mol

C#C/[CH:1]=C/[NH:2][CH:3](C=[CH2:4])C(F)F → C#C[CH:1](C=[NH:2])[CH2:4]/C=[CH:3]\C(F)F ([3,3] sigmatropic shift): broken N2–C3; formed C1–C4; energy change -9 kJ/mol

C#C/[CH:1]=C/N[CH:2](C=C)C(F)F → C#C[CH2:1]/C=[NH+]\[C-:2](C=C)C(F)F ([1,4] hydrogen shift): broken C2–H3; formed C1–H3; energy change 106 kJ/mol

C#C/[CH:1]=C/[NH:2]C(C=C)C(F)F → C#C[CH2:1]/C=[N:2]/C(C=C)C(F)F ([1,3] hydrogen shift): broken N2–H3; formed C1–H3; energy change 6 kJ/mol

C#C/[CH:1]=C/[NH:2][CH:3](C(F)F)[CH:4]=C → C#C[CH2:1]C=[NH:2].C=[C:4]=[CH:3]C(F)F (fragmentation): broken N2–C3, C4–H5; formed C1–H5; energy change 133 kJ/mol